[3+2] cycloaddition, calculated (gas phase, no zero-point energy; relative to separate molecules)

barrier in kJ/mol
- C=[O+][O-].O=C1C=C(C(F)(F)F)C(=O)O1 → O=C1C=C(C(F)(F)F)C2(OCOO2)O1: -24 ± 4
- CCC1=CC(=O)OC1=O.O=[O+][O-] → CC[C@]12OOO[C@H]1C(=O)OC2=O: 30 ± 2
- C=[N+](C)[O-].O=C1C=C(C(F)F)C(=O)O1 → CN1COC2(OC(=O)C=C2C(F)F)O1: 31 ± 4
- C=[N+](C)[O-].O=C1C=C(Cl)C(=O)O1 → CN1C[C@]2(Cl)C(=O)OC(=O)[C@@H]2O1: 34 ± 4
- CC(=O)OC1=CC(=O)OC1=O.O=[O+][O-] → CC(=O)O[C@]12OOO[C@H]1C(=O)OC2=O: 35 ± 2
- C#[N+][O-].COCC1=CC(=O)OC1=O → COC[C@]12ON=C[C@H]1C(=O)OC2=O: 43 ± 4
- C#[N+][O-].C=CCC1=CC(=O)OC1=O → C=CC[C@]12C=NO[C@H]1C(=O)OC2=O: 53 ± 4
- O=C1C=C(c2ccc(F)cc2)C(=O)O1.O=[O+][O-] → O=C1C=C(C2=CC=C(F)[C@H]3OOO[C@@H]23)C(=O)O1: 56 ± 5
- CN=[N+]=[N-].O=C1C=CC(=O)O1 → CN1N=N[C@H]2C(=O)OC(=O)[C@H]21: 57 ± 3
- CN=[N+]=[N-].CS(=O)C1=CC(=O)OC1=O → CN1N=NC2C(=O)OC(=O)C21S(C)=O: 58 ± 4
- C#[N+][O-].O=C1C=C(B(O)O)C(=O)O1 → O=C1OC2(C=C1B(O)O)OC=NO2: 74 ± 4
- C#[N+][O-].C=C(C)C1=CC(=O)OC1=O → C=C(C)C1=CC(=O)OC12OC=NO2: 79 ± 4
- C#[N+][O-].C=C(C)C1=CC(=O)OC1=O → C=C(C)C1=CC2(OC=NO2)OC1=O: 80 ± 4
- C#CCC1=CC(=O)OC1=O.C#[N+][O-] → C#CCC1=CC(=O)OC12OC=NO2: 83 ± 4
- O=C1C=C(Br)C(=O)O1.[N-]=[N+]=N → O=C1C=C(Br)C2(NN=NO2)O1: 114 ± 3
- O=C1C=C(Br)C(=O)O1.[N-]=[N+]=N → O=C1OC2(C=C1Br)NN=NO2: 120 ± 3
- O=C1C=C(S)C(=O)O1.[N-]=[N+]=N → O=C1OC2(C=C1S)NN=NO2: 125 ± 3
- O=C1C=C(Oc2ccccc2)C(=O)O1.O=[O+][O-] → O=C1OC2(C=C1Oc1ccccc1)OOOO2: 132 ± 3
- CC(=O)CC1=CC(=O)OC1=O.O=[N+]([O-])O → CC(=O)C[C@]12ON(O)O[C@H]1C(=O)OC2=O: 138 ± 4